Lowest calculated barriers found (electronic energies, gas phase; products apart; closed-shell steps only; machine-learned potential, ±0.6 kcal/mol)

From CC(CB(O)O)OC(=O)CCC#N
1. C/C=C/B(O)O.N#CCCC(=O)O; barrier 48.3 kcal/mol   ΔE 18.6 kcal/mol
2. CC(CB(O)O)OC(=O)CC=C=N; barrier 97.6 kcal/mol   ΔE 26.2 kcal/mol

* * *

From C=C=C1N=CC(C)B1C
1. C=C1C#[N+]C=C(C)[BH-]1C; barrier 41.9 kcal/mol   ΔE 31.8 kcal/mol
2. C=C(C)C1=NC=CB1C; barrier 71.1 kcal/mol   ΔE -6.7 kcal/mol  ([1,5] shift of a group)
3. [C-]#[N+]C(=C=C)B(C)CC; barrier 78.6 kcal/mol   ΔE 17.1 kcal/mol
4. C=C=C1N[C]C(C)B1C; barrier 80.1 kcal/mol   ΔE 34.4 kcal/mol  ([1,2] hydrogen shift)
5. C=C1[C]N2B(C)[C@H](C)[C@H]12; barrier 91.0 kcal/mol   ΔE 53.8 kcal/mol

* * *

From CC(F)C(=O)C(=O)SN
1. C=CC(=O)C(=O)SN.F; barrier 62.5 kcal/mol   ΔE 10.9 kcal/mol  (loss of hydrogen fluoride)
2. C/C(F)=C(\O)C(=O)SN; barrier 75.7 kcal/mol   ΔE 1.2 kcal/mol  ([1,3] hydrogen shift)
3. C=CF.NSC(=O)C=O; barrier 80.4 kcal/mol   ΔE 30.5 kcal/mol
4. CC(SN)C(=O)C(=O)F; barrier 86.9 kcal/mol   ΔE -6.8 kcal/mol

* * *

From C[C@H]1[C@H]2N=C(F)C[C@@]12Br
1. C=C[C@@]1(Br)C=N[C@H](F)C1; barrier 45.5 kcal/mol   ΔE -2.1 kcal/mol
2. C[C@H]1C=N[C@H](F)C=C1Br; barrier 59.4 kcal/mol   ΔE -5.9 kcal/mol
3. C[C@H]1C=N[C@@H](F)C=C1Br; barrier 61.0 kcal/mol   ΔE -5.5 kcal/mol